Calculated start, saddle point and product (electronic energies, gas phase; machine-learned potential, ±0.6 kcal/mol)

C=C/C(C)=C(\CC)N=O → C=CC1(C)ON=C1CC (ring closure (ring of 4))

Start (Å)
C -1.571 -1.532 -0.628
C -1.709 -0.209 -0.511
C -0.799 0.697 0.211
C -1.516 1.705 1.067
C 0.544 0.647 0.037
C 1.307 -0.212 -0.925
C 2.116 -1.300 -0.218
N 1.426 1.591 0.666
O 1.123 1.928 1.798
H -2.319 -2.122 -1.137
H -0.731 -2.057 -0.195
H -2.603 0.257 -0.911
H -1.710 1.292 2.056
H -2.479 1.939 0.613
H -0.953 2.622 1.208
H 0.628 -0.654 -1.651
H 1.995 0.442 -1.463
H 2.662 -1.904 -0.941
H 1.470 -1.961 0.359
H 2.837 -0.859 0.469

Saddle point (Å), 26 kcal/mol above the start
C -1.561 -1.691 0.101
C -1.850 -0.378 0.101
C -0.869 0.632 0.433
C -1.389 2.036 0.567
C 0.553 0.374 0.232
C 1.204 -0.149 -1.014
C 2.381 -1.075 -0.728
N 1.225 0.824 1.262
O 0.355 0.990 2.224
H -2.313 -2.432 -0.124
H -0.566 -2.037 0.351
H -2.867 -0.052 -0.084
H -2.166 2.088 1.327
H -1.843 2.326 -0.387
H -0.603 2.739 0.820
H 0.447 -0.657 -1.610
H 1.544 0.699 -1.614
H 2.855 -1.396 -1.653
H 2.055 -1.962 -0.184
H 3.123 -0.566 -0.117

Product (Å), -9 kcal/mol from the start
C -2.017 -1.545 -0.042
C -1.999 -0.390 0.618
C -0.831 0.531 0.701
C -1.154 1.946 0.283
C 0.520 0.024 0.300
C 1.246 -0.315 -0.948
C 2.720 -0.598 -0.693
N 0.978 0.045 1.507
O -0.266 0.520 2.067
H -2.903 -2.162 -0.056
H -1.154 -1.909 -0.580
H -2.881 -0.054 1.152
H -1.995 2.320 0.866
H -1.426 1.974 -0.773
H -0.293 2.589 0.453
H 0.768 -1.175 -1.422
H 1.129 0.514 -1.651
H 3.223 -0.860 -1.621
H 2.841 -1.420 0.011
H 3.212 0.274 -0.267

Bond lengths, start to saddle to product (Å; atoms in order): C3–O9 2.78, 2.20, 1.48


C/N=C\CC(C)[SiH2]F → C[C@@H]1CCN(C)[Si@@H]1F

Start (Å)
C -1.976 0.372 1.840
N -0.629 0.476 2.370
C 0.339 0.736 1.586
C 0.296 0.946 0.092
C 0.185 -0.376 -0.694
C -0.058 -0.102 -2.180
Si 1.704 -1.433 -0.464
F 1.515 -2.787 -1.284
H -2.115 0.776 0.835
H -2.654 0.880 2.522
H -2.262 -0.680 1.831
H 1.319 0.788 2.056
H -0.547 1.585 -0.177
H 1.199 1.481 -0.213
H -0.666 -0.935 -0.293
H -0.966 0.486 -2.317
H -0.163 -1.025 -2.748
H 0.770 0.465 -2.611
H 1.942 -1.786 0.945
H 2.878 -0.731 -1.019

Saddle point (Å), 54 kcal/mol above the start
C -1.274 -0.250 1.966
N 0.173 -0.186 1.821
C 0.744 0.799 1.093
C 0.052 1.203 -0.198
C -0.283 -0.154 -0.868
C -0.022 -0.158 -2.370
Si 0.904 -1.196 0.189
F 1.865 -1.877 -0.931
H -1.844 0.280 1.199
H -1.557 0.166 2.933
H -1.585 -1.296 1.956
H 1.500 1.446 1.539
H -0.824 1.813 0.026
H 0.724 1.791 -0.823
H -1.323 -0.423 -0.687
H -0.657 0.568 -2.879
H -0.219 -1.139 -2.798
H 1.017 0.086 -2.588
H 0.826 -2.368 1.073
H 1.891 0.032 0.427

Product (Å), -38 kcal/mol from the start
C 0.262 -0.402 2.597
N -0.120 -0.240 1.215
C -0.010 1.104 0.659
C -0.783 1.097 -0.662
C -0.505 -0.228 -1.405
C 0.791 -0.156 -2.218
Si -0.347 -1.424 0.022
F 0.910 -2.393 -0.176
H -0.321 0.265 3.239
H 1.322 -0.186 2.760
H 0.075 -1.426 2.919
H -0.439 1.829 1.355
H -1.847 1.169 -0.432
H -0.517 1.960 -1.277
H -1.337 -0.462 -2.071
H 0.716 0.608 -2.993
H 1.022 -1.107 -2.696
H 1.642 0.099 -1.583
H -1.444 -2.359 0.322
H 1.038 1.389 0.503

Changing bonds at start, saddle and product (Å; atoms numbered as listed): Si7–H20 1.48, 1.59, 3.17; N2–Si7 4.14, 2.05, 1.69; C3–H20 3.92, 1.53, 1.10